Calculated reaction energies (gas phase, no zero-point energy; from a machine-learned potential, ±0.5 kcal/mol)

**CC(C)=CC#CCl**

| product | reaction energy (kcal/mol) | kind |
|---|---|---|
| C=C(C)C=C=CCl | -3.6 | [1,5] hydrogen shift |